Calculated reactions, lowest barriers found (gas phase, electronic energies; products apart; closed-shell steps only; machine-learned potential)

From O=C=C(CCCO)CC(=O)O
- O=C1CC(CCCO)C(=O)O1: Ea = 1.99 ± 0.02 eV   ΔE = -1.01 ± 0.02 eV
- C=C([C]O)CCCO.O=C=O: Ea = 3.07 ± 0.02 eV   ΔE = +1.99 ± 0.02 eV  (loss of carbon dioxide)
- C=CCC(=C=O)CC(=O)O.O: Ea = 3.17 ± 0.02 eV   ΔE = +0.57 ± 0.02 eV  (loss of water)
- CC(=C=O)CCCO.O=C=O: Ea = 3.39 ± 0.02 eV   ΔE = -0.15 ± 0.02 eV  (loss of carbon dioxide)
- O.O=C=CC(=C=O)CCCO: Ea = 3.48 ± 0.02 eV   ΔE = +1.67 ± 0.02 eV  (loss of water)
- O=C1/C(=C/CCO)CC1(O)O: Ea = 3.56 ± 0.02 eV   ΔE = +1.11 ± 0.02 eV
- C=O.CCC(=C=O)CC(=O)O: Ea = 4.08 ± 0.02 eV   ΔE = +0.87 ± 0.02 eV  (loss of formaldehyde)

From O=C=C(Cc1ccccc1)Cc1ccc(F)cc1
- Fc1ccc(/C=C\Cc2ccccc2)cc1.[C-]#[O+]: Ea = 3.37 ± 0.06 eV   ΔE = +0.04 ± 0.05 eV  (loss of carbon monoxide)